[R]C=C=C with N,N-dimethylvinylamine (addition): calculated barriers against R (gas phase, electronic energies; relative to separate molecules; lowest routes found; ±0.7 kcal/mol)

R = trifluoromethoxy: C=C=COC(F)(F)F.C=CN(C)C → CC(CC#COC(F)(F)F)N(C)C

barrier, kcal/mol
C=C=CSC.C=CN(C)C → CSC#CCC(C)N(C)C: 34.5
C=C=CCCl.C=CN(C)C → CC(CC#CCCl)N(C)C: 36.0
C=C=CC=C.C=CN(C)C → C=CC#CCC(C)N(C)C: 36.8
C=C=COC(F)(F)F.C=CN(C)C → CC(CC#COC(F)(F)F)N(C)C: 37.1
C=C=C.C=CN(C)C → C#CCC(C)N(C)C: 37.4
C=C=CCO.C=CN(C)C → CC(CC#CCO)N(C)C: 39.1
C=C=COC.C=CN(C)C → COC#CCC(C)N(C)C: 41.4
C=C=CCC=C.C=CN(C)C → C=CCC#CCC(C)N(C)C: 42.1